Computed activation energies (gas phase, electronic energies; closed-shell steps only; from a machine-learned potential)

{
  "reactant": "CC1=C(F)[C@@H](P)[C@@H](C)C1",
  "reactions_ev": [
    {
      "product": "CC1=CC(C)C=C1F.P",
      "barrier": 2.47,
      "error": 0.03
    },
    {
      "product": "C[C@H]1C[C@H](C)[C@@]2(F)P[C@@H]12",
      "barrier": 2.7,
      "error": 0.09
    },
    {
      "product": "CCC/C(C)=C(/F)C=P",
      "barrier": 3.61,
      "error": 0.03
    },
    {
      "product": "C=C[C@H](P)[C@@H](F)C(=C)C",
      "barrier": 4.05,
      "error": 0.03
    },
    {
      "product": "CC1=C=C(P)C(C)C1.F",
      "barrier": 4.69,
      "error": 0.03,
      "type": "loss of hydrogen fluoride"
    }
  ]
}

{
  "reactant": "C=C1O/C(=N\\S)C/C1=N\\C",
  "reactions_ev": [
    {
      "product": "C=NC1=C(C)O/C(=N\\S)C1",
      "barrier": 3.26,
      "error": 0.03,
      "type": "[1,5] hydrogen shift"
    },
    {
      "product": "C=N[C@@]12C[C@]1(NS)OC2=C",
      "barrier": 3.35,
      "error": 0.03
    },
    {
      "product": "C=C(O)/C(C=C=NS)=N/C",
      "barrier": 3.49,
      "error": 0.03
    },
    {
      "product": "C=C=C(CC(O)=[N+]=S)[N-]C",
      "barrier": 3.65,
      "error": 0.09
    },
    {
      "product": "C#C/C(C/C(O)=N/S)=N/C",
      "barrier": 3.78,
      "error": 0.03
    },
    {
      "product": "C=C1OC(=C=NC)CN1S",
      "barrier": 3.89,
      "error": 0.09,
      "type": "[3,3] sigmatropic shift"
    }
  ]
}

{
  "reactant": "C=C(C#N)C(C)C",
  "reactions_ev": [
    {
      "product": "[C-]#[N+]C(=C)C(C)C",
      "barrier": 2.55,
      "error": 0.02,
      "type": "[1,2] shift of a group"
    },
    {
      "product": "C[C@@H]1C[C@]1(C)C#N",
      "barrier": 3.45,
      "error": 0.09
    },
    {
      "product": "C=C=C=N.C=CC",
      "barrier": 3.54,
      "error": 0.02,
      "type": "loss of propene"
    },
    {
      "product": "C=C1C(=N)CC1C",
      "barrier": 4.04,
      "error": 0.09
    },
    {
      "product": "C=CC.C=CC#N",
      "barrier": 4.73,
      "error": 0.02,
      "type": "loss of propene"
    },
    {
      "product": "CC(C)C1=CC1=N",
      "barrier": 4.91,
      "error": 0.02
    }
  ]
}

{
  "reactant": "CC/C(=N/O)C(=O)Br",
  "reactions_ev": [
    {
      "product": "O.O=C(Br)C1=NCC1",
      "barrier": 4.07,
      "error": 0.02,
      "type": "loss of water"
    },
    {
      "product": "CCOC(Br)=C=NO",
      "barrier": 4.6,
      "error": 0.02,
      "type": "[1,3] shift of a group"
    }
  ]
}

{
  "reactant": "N=NC1(N=S)CO1",
  "reactions_ev": [
    {
      "product": "C=O.N=NC#[N+][S-]",
      "barrier": 0.84,
      "error": 0.09,
      "type": "retro-[2+1] cycloaddition"
    },
    {
      "product": "C=[O+]/C(N=N)=N/[S-]",
      "barrier": 1.42,
      "error": 0.09,
      "type": "ring opening"
    }
  ]
}

{
  "reactant": "C/C(=C\\N)C(O)C(C)C",
  "reactions_ev": [
    {
      "product": "C/C(=C\\O)CN.C=CC",
      "barrier": 2.82,
      "error": 0.03,
      "type": "loss of propene"
    },
    {
      "product": "C/C=C\\N.CC(C)C=O",
      "barrier": 2.83,
      "error": 0.03
    },
    {
      "product": "CC(C)=C/C(C)=C/N.O",
      "barrier": 2.89,
      "error": 0.03,
      "type": "loss of water"
    },
    {
      "product": "CC(C)[C@@H](O)[C@H](C)C=N",
      "barrier": 3.07,
      "error": 0.03,
      "type": "[1,3] hydrogen shift"
    },
    {
      "product": "C/C(C=O)=C\\N.CCC",
      "barrier": 3.72,
      "error": 0.03
    }
  ]
}